Computed reactions, easiest found (gas phase, electronic energies; products apart; closed-shell steps only; from a machine-learned potential, ±0.6 kcal/mol)

**C=C[C@@](C)(N)[C@](C)(F)Cl**
- C=CC(C)(N)C(=C)F.Cl: reaction energy 21.8 kcal/mol; Ea = 50.8 kcal/mol
- C=CC(C)(N)C(=C)Cl.F: reaction energy 18.9 kcal/mol; Ea = 61.0 kcal/mol
- C/C=C(\C)N.C=C(F)Cl: reaction energy 27.3 kcal/mol; Ea = 63.4 kcal/mol
- C=[C-][C@@](C)([NH3+])[C@](C)(F)Cl: reaction energy 69.2 kcal/mol; Ea = 71.6 kcal/mol
- C=CC(C)=N.CC(F)Cl: reaction energy 17.0 kcal/mol; Ea = 78.1 kcal/mol
- C[C@@H]1N[C@@]1(C)[C@](C)(F)Cl: reaction energy 7.8 kcal/mol; Ea = 79.4 kcal/mol
- C=C(F)Cl.C=C[C-](C)[NH3+]: reaction energy 90.9 kcal/mol; Ea = 88.2 kcal/mol
- C[C@H]1C[C@@](F)(Cl)[C@]1(C)N: reaction energy -1.4 kcal/mol; Ea = 95.4 kcal/mol
- C=C.CC(=N)C(C)(F)Cl: reaction energy 19.6 kcal/mol; Ea = 103.8 kcal/mol

---

**CC(C)=C1C=CCCO1**
- C=CC=C=C(C)C.C=O: reaction energy 47.1 kcal/mol; Ea = 66.7 kcal/mol
- C=C/C=C\C(O)=C(C)C: reaction energy 11.2 kcal/mol; Ea = 74.1 kcal/mol

---

**CC1=C([C@@H](C)O)[C@H](Br)CC1**
- Br.CC1=CCC=C1C(C)O: reaction energy 19.3 kcal/mol; Ea = 34.0 kcal/mol
- C=CC1=C(C)CCC1Br.O: reaction energy 10.9 kcal/mol; Ea = 71.1 kcal/mol
- C[C@H]1CC[C@@H](Br)[C@]12O[C@@H]2C: reaction energy 14.2 kcal/mol; Ea = 73.8 kcal/mol
- CC1=CC(Br)CC1.CC=O: reaction energy 15.9 kcal/mol; Ea = 85.0 kcal/mol